Easiest reactions found, calculated (gas phase, electronic energies; relative to the pair in contact; products in contact; machine-learned potential, ±0.7 kcal/mol)

C=[N+]([O-])[O-].N=C=NCCF

| product | barrier (kcal/mol) | reaction energy (kcal/mol) |
|---|---|---|
| F.[N-]=C=NCCC[N+](=O)[O-] | 29.9 | -38.2 |
| C=CF.C=[N+]([O-])O.N#C[NH-] | 45.8 | 6.4 |